Calculated relative energies of isomers, kJ/mol (gas phase, no zero-point energy; best shapes found)

CC(S)C1=C2CNC=C2C1 < C=C(C1=C=CNC1)C(C)S < C[C@H](S)C1=C2[CH-][NH+]=C[C@H]2C1 < C[C@H](S)C1=C2CN[C@@H]3[C@H]2[C@H]13
0, 61 ± 3, 88 ± 3, 122 ± 3

N#CC1(CO)COCN1S < N#C/C(=C\O)COCNS < N=C=C(CO)CO/C=N\S
0, 17 ± 3, 96 ± 3

CCN1CCCC1Cl < CC1CCCN1CCl < ClCN1CCCCC1 < C[C@H]1CN(CCl)[C@@H]1C < C=CCN(CC)CCl
0, 4 ± 2, 18 ± 2, 73 ± 2, 89 ± 2

C=CN([SiH3])C(=O)F < C=C/N=C(\F)O[SiH3] < FC1(O[SiH3])CC=N1
0, 28 ± 2, 79 ± 2

C[C@]12CCC[C@@]1(C)S2 < CC1=CCCC1(C)S < CC/C=C(/C)C(C)=S < C/C=C/CCC(C)=S
0, 24 ± 2, 89 ± 2, 93 ± 2

O=C/C=C1\SC1=O < O=C=C=COC=S < O=C=C=[S+]/C=C/[O-] < O=C=C1S[C@H]2O[C@@H]12 < O=C1OC2C=C1S2
0, 70 ± 2, 101 ± 2, 123 ± 2, 299 ± 9